Loss of water, calculated reaction energy and barrier (gas phase, electronic energies; products apart; closed-shell steps only; machine-learned potential)

(reaction energy, barrier; kcal/mol)
CC/C(C)=C(\O)CC(C)(N)O → CC/C(C)=C(O)/C=C(\C)N.O: 16.9 ± 0.8, 60.7 ± 0.8
CC1=N[C@@H](O)[C@H](Br)C1=N → C=C1N=CC(Br)C1=N.O: 19.8 ± 0.6, 83.0 ± 0.7
C=CC(O)(CF)CS → C=C/C(=C/S)CF.O: 12.9 ± 0.6, 74.6 ± 0.6
CP(C)c1cc(CC(=O)O)on1 → CP(C)c1cc(C=C=O)on1.O: 34.5 ± 0.8, 75.0 ± 0.8
OCC1=C(O)CCCC1 → O.OCC1=C=CCCC1: 58.5 ± 0.4, 93.0 ± 0.4
N/C(S)=C/CCNO → N=CC/C=C(/N)S.O: -26.0 ± 0.6, 72.5 ± 0.6